Computed reactant, transition state and product (gas phase, electronic energies; from a machine-learned potential, ±2 kJ/mol)

O=C1CCC(O)OC1 → O=CCCC(=O)CO

Reactant (Å):
O -1.851 -1.690 -1.338
C -1.012 -0.989 -0.825
C -1.050 0.518 -0.786
C -0.535 0.951 0.585
C 0.918 0.532 0.752
O 1.715 1.557 0.246
O 1.232 -0.639 0.010
C 0.179 -1.576 -0.084
H -2.063 0.856 -0.986
H -0.389 0.905 -1.564
H -1.143 0.491 1.366
H -0.592 2.028 0.718
H 1.159 0.341 1.805
H 2.619 1.233 0.211
H -0.155 -1.916 0.904
H 0.558 -2.436 -0.627

Transition state (Å), 180 kJ/mol above it:
O -1.547 -1.475 -1.668
C -0.827 -0.841 -0.933
C -0.991 0.633 -0.669
C -0.583 0.983 0.758
C 0.907 0.828 0.937
O 1.710 1.382 0.068
O 1.290 -0.725 0.374
C 0.284 -1.567 -0.185
H -2.020 0.903 -0.890
H -0.338 1.174 -1.357
H -1.116 0.373 1.490
H -0.812 2.027 0.972
H 1.240 0.762 1.977
H 1.806 0.113 -0.254
H -0.175 -2.134 0.627
H 0.760 -2.274 -0.860

Product (Å), at 30 kJ/mol:
O -1.972 -1.436 -1.065
C -0.920 -0.931 -0.743
C -0.763 0.571 -0.635
C -0.563 1.074 0.800
C 0.814 1.596 1.099
O 1.742 1.585 0.325
O 1.275 -1.253 0.340
C 0.292 -1.816 -0.497
H -1.661 1.001 -1.069
H 0.096 0.886 -1.232
H -0.775 0.305 1.547
H -1.255 1.890 1.022
H 0.941 2.020 2.108
H 1.700 -0.515 -0.105
H -0.055 -2.731 -0.025
H 0.695 -2.083 -1.480

Changing bonds at start, saddle and product (Å; atoms numbered as listed): C5–O7 1.42, 1.70, 2.98; O6–H14 0.96, 1.31, 2.14; O7–H14 2.34, 1.17, 0.96


C#COCN(O)C(=O)O → C=NO.O=C=CC(=O)O

Reactant (Å):
C -1.065 -0.861 -1.891
C 0.103 -0.717 -1.630
O 1.345 -0.466 -1.352
C 1.586 -0.006 0.021
N 0.471 0.646 0.584
O 0.070 1.805 -0.065
C -0.450 -0.063 1.327
O -0.212 -1.133 1.829
O -1.604 0.604 1.454
H -2.070 -1.089 -2.142
H 1.820 -0.865 0.641
H 2.418 0.680 -0.083
H -0.490 1.502 -0.797
H -2.152 0.050 2.020

Transition state (Å), 103 kJ/mol above it:
C -0.959 -0.552 -1.261
C 0.221 -0.910 -1.606
O 1.403 -1.016 -1.697
C 1.676 0.350 0.496
N 0.443 0.688 0.438
O 0.081 1.792 -0.279
C -0.616 -0.238 0.903
O -0.291 -1.257 1.455
O -1.732 0.479 1.143
H -1.940 -0.948 -1.431
H 1.911 -0.519 1.086
H 2.394 0.964 -0.019
H -0.513 1.363 -0.950
H -2.309 -0.112 1.638

Product (Å), at -131 kJ/mol:
C -1.106 -1.319 -1.052
C -0.051 -1.874 -1.632
O 0.861 -2.355 -2.140
C 1.705 1.072 0.800
N 0.633 1.529 0.291
O 0.847 2.803 -0.254
C -1.061 -1.131 0.388
O -0.161 -1.482 1.116
O -2.171 -0.518 0.835
H -1.930 -0.995 -1.663
H 1.637 0.089 1.240
H 2.631 1.636 0.787
H -0.022 3.037 -0.585
H -2.046 -0.406 1.784

Bond lengths, start to saddle to product (Å; atoms in order): O3–C4 1.47, 2.60, 4.59; N5–C7 1.38, 1.48, 3.16; C1–C7 3.37, 2.21, 1.45